Easiest reactions found, calculated (gas phase, no zero-point energy; reactants and products apart; closed-shell steps only; from a machine-learned potential)

{
  "reactant": "C=C1COCC=N1",
  "reactions_kcal_mol": [
    {
      "product": "CC1=NC=COC1",
      "barrier": 59.7,
      "reaction_energy": -6.9,
      "error": 0.5,
      "type": "[1,5] hydrogen shift"
    },
    {
      "product": "C1OCC2CC1=N2",
      "barrier": 68.6,
      "reaction_energy": 49.9,
      "error": 0.5,
      "type": "ring closure (ring of 4)"
    }
  ]
}


{
  "reactant": "C=C(CNOC)C(CC)SC",
  "reactions_kcal_mol": [
    {
      "product": "C=S.CC/C=C(\\C)CNOC",
      "barrier": 45.1,
      "reaction_energy": 26.5,
      "error": 0.8
    },
    {
      "product": "C=C(C=N)C(CC)SC.CO",
      "barrier": 59.6,
      "reaction_energy": -23.4,
      "error": 0.8,
      "type": "loss of methanol"
    }
  ]
}


{
  "reactant": "C=N/C([BH2-][NH2+]C1=CCC1F)=C\\C",
  "reactions_kcal_mol": [
    {
      "product": "C=C[C@@]1(N=C)[BH2-][NH2+][C@@]12CC[C@@H]2F",
      "barrier": 47.4,
      "reaction_energy": -7.0,
      "error": 0.9
    }
  ]
}


{
  "reactant": "O=CC1NCS1",
  "reactions_kcal_mol": [
    {
      "product": "O=C/C=[NH+]/C[S-]",
      "barrier": 30.2,
      "reaction_energy": 18.8,
      "error": 2.1,
      "type": "ring opening"
    },
    {
      "product": "C=[NH+]C([S-])C=O",
      "barrier": 32.6,
      "reaction_energy": 16.2,
      "error": 0.5,
      "type": "ring opening"
    },
    {
      "product": "O/C=C1/NCS1",
      "barrier": 74.0,
      "reaction_energy": 8.7,
      "error": 0.4,
      "type": "[1,3] hydrogen shift"
    }
  ]
}


{
  "reactant": "C/C=C(/CC)C(O)S",
  "reactions_kcal_mol": [
    {
      "product": "C/C=C(\\C=O)CC.S",
      "barrier": 39.0,
      "reaction_energy": 7.1,
      "error": 0.6,
      "type": "loss of hydrogen sulfide"
    },
    {
      "product": "C/C=C(\\C=S)CC.O",
      "barrier": 41.0,
      "reaction_energy": 6.3,
      "error": 0.6,
      "type": "loss of water"
    },
    {
      "product": "CC/C(=C/O)C(C)S",
      "barrier": 48.9,
      "reaction_energy": -3.5,
      "error": 0.6,
      "type": "[1,3] shift of a group"
    },
    {
      "product": "C=C/C(=C\\O)CC.S",
      "barrier": 51.2,
      "reaction_energy": 16.1,
      "error": 0.6,
      "type": "loss of hydrogen sulfide"
    },
    {
      "product": "CCC1(CC)OC1S",
      "barrier": 68.2,
      "reaction_energy": 8.2,
      "error": 0.6
    }
  ]
}


{
  "reactant": "O=C1OC1SN=S",
  "reactions_kcal_mol": [
    {
      "product": "O=CSN=S.[C-]#[O+]",
      "barrier": 26.8,
      "reaction_energy": -14.5,
      "error": 2.1,
      "type": "retro-[2+1] cycloaddition"
    }
  ]
}


{
  "reactant": "CNO/C(O)=C\\NN",
  "reactions_kcal_mol": [
    {
      "product": "CN[NH+](N)/C=C(\\[O-])O",
      "barrier": 15.1,
      "reaction_energy": -17.5,
      "error": 0.6,
      "type": "[1,4] shift of a group"
    },
    {
      "product": "CN.N/N=C/C(=O)O",
      "barrier": 16.4,
      "reaction_energy": -53.9,
      "error": 0.6,
      "type": "loss of methylamine"
    },
    {
      "product": "CNOC(=O)CNN",
      "barrier": 50.6,
      "reaction_energy": -25.7,
      "error": 0.6,
      "type": "[1,3] hydrogen shift"
    },
    {
      "product": "CNO.NNC=C=O",
      "barrier": 60.8,
      "reaction_energy": 18.5,
      "error": 0.6
    }
  ]
}


{
  "reactant": "C/C=C(\\F)Cl.CNB(C)C=O",
  "reactions_kcal_mol": [
    {
      "product": "C=C[C@@](F)(Cl)[C@H](O)B(C)NC",
      "barrier": 30.3,
      "reaction_energy": -18.9,
      "error": 0.8,
      "type": "addition"
    },
    {
      "product": "CCC(F)(Cl)B(C)NC.[C-]#[O+]",
      "barrier": 35.7,
      "reaction_energy": -34.1,
      "error": 0.8
    },
    {
      "product": "C=O.CNB(C)/C(C)=C(/F)Cl",
      "barrier": 61.5,
      "reaction_energy": -1.4,
      "error": 0.8
    },
    {
      "product": "CNB(C)[C@@H]1OCC[C@]1(F)Cl",
      "barrier": 67.9,
      "reaction_energy": -30.8,
      "error": 0.8
    }
  ]
}